Lowest calculated barriers found (gas phase, no zero-point energy; relative to separate molecules; ±4 kJ/mol)

Reactant: C=C=c1ooooc1=C.[SiH3]CC1=CN1
Product: C=C=C1OOOO[C@]1(C)[C@H]1N=C1C[SiH3]
Barrier: 34 kJ/mol
Reaction energy: -272 kJ/mol